Computed reactions and their energies (gas phase, no zero-point energy; reactants and products apart; closed-shell steps only; machine-learned potential, ±0.6 kcal/mol)

product, reaction energy (kcal/mol)

CCC(C)(F)C1=NC1
C/C=C(\C)C1=NC1.F	9  (loss of hydrogen fluoride)
C=C(CC)C1=NC1.F	12  (loss of hydrogen fluoride)
CC/C(C)=C1C=N/1.F	27  (loss of hydrogen fluoride)
CC/C(C)=C1C=N\1.F	26  (loss of hydrogen fluoride)
C.CC/C(F)=C1C=N/1	38  (loss of methane)

* * *

C=CSF.CNBr
CNCC(Br)SF	-38

* * *

C=C1OCC(F)C1=C
C=c1ccoc1=C.F	4  (loss of hydrogen fluoride)
C=C1OCC=C1CF	-3  ([1,3] shift of a group)
C#CC(=C)C(F)CO	24

* * *

O=C1CC1(O)S.O=C1CP(O)C1
OP1CC(O)(OC2=CC2(O)S)C1	2  (addition)